Calculated reactions, lowest barriers found (gas phase, no zero-point energy; products apart; closed-shell steps only)

**C/C=C1/COCC1=S**

| product | barrier (kJ/mol) | reaction energy (kJ/mol) |
|---|---|---|
| C=CC1=C(S)COC1 | 106 ± 2 | 5 ± 2 |
| C1CC2=C(COC2)S1 | 243 ± 2 | -37 ± 2 |
| C/C=C1/COC=C1S | 253 ± 2 | -2 ± 2 |
| C=C(S)/C(C=O)=C\C | 327 ± 9 | -1 ± 2 |

---

**CNCC(N=O)=C(C)C**

| product | barrier (kJ/mol) | reaction energy (kJ/mol) |
|---|---|---|
| C=C(C)/C(CNC)=N/O | 135 ± 3 | -53 ± 3 |
| C=[NH+]C/C(=N\[O-])C(C)C | 188 ± 3 | 131 ± 9 |

---

**CCC(=S)/C=N/NC**

| product | barrier (kJ/mol) | reaction energy (kJ/mol) |
|---|---|---|
| CCC(=S)C#N.CN | 251 ± 2 | -15 ± 2 |
| C=[NH+]N/C=C(/[S-])CC | 297 ± 2 | 194 ± 9 |